CC(O)=C=O with 7 partners: lowest computed barriers found (gas phase, no zero-point energy; relative to separate molecules; ±0.5 kcal/mol)

| partner | products | barrier (kcal/mol) | reaction energy (kcal/mol) |
|---|---|---|---|
| silane | CC(O)([SiH3])C=O | 21.3 | -39.1 |
| methylamine | C[NH2+]/C([O-])=C(\C)O | 0.7 | -7.7 |
| boron trifluoride | C/C(O)=C(/F)OB(F)F | 20.3 | -12.1 |
| N,N-dimethylvinylamine | CC(=O)C(=O)C(C)N(C)C | 14.4 | -45.9 |
| methanethiol | CSC(C)(O)C=O | 23.5 | -38.4 |
| 2-methoxybutadiene | C=C(CCC(=O)C(C)=O)OC | 19.1 | -50.7 |
| nitrone | C/C(O)=C1\OCN(C)O1 | -0.2 | -30.8 |